Isomers, calculated energies in kcal/mol (gas phase, electronic energies; best shapes found; from a machine-learned potential, ±0.6 kcal/mol)

isomer,energy
C=C(/C=N/O)N(C)C=O,0.0
C=C1C=[N+]([O-])C(O)N1C,8.4
C=C1/C(=N/O)C(O)N1C,24.7
C/N=C(\C)C(C=O)N=O,28.7
C=C1[C@H](N=O)[C@@H](O)N1C,38.2
C#CN(C)C(O)/C=N/O,45.2

isomer,energy
CC/C(C(=O)S)=C(/F)Cl,0.0
O=C(S)CC/C=C(/F)Cl,0.4
OC(=S)CC/C=C(/F)Cl,1.8
CC/C(C(O)=S)=C(/F)Cl,2.1
OC1(S)CC/C1=C(/F)Cl,22.0